Loss of hydrogen cyanide, calculated reaction energy (gas phase, no zero-point energy; products apart; closed-shell steps only; ±0.6 kcal/mol)

(reaction energy; kcal/mol)
C=NN(C)SN>>C#N.C/N=[SH]\N  25.0
C=NC(C)(O)N=C=O>>C#N.C/C(O)=N/C=O  4.7
CC/C(C)=C/CCC=N>>C#N.CC/C=C(\C)CC  8.5
C=NC(=C=CC)CF>>C#N.CCC#CCF  4.1
N#CC1C=C1S>>C#N.S=C1C=C1  20.7
C=NSC(=C=O)CC>>C#N.CCC(=S)C=O  -1.5